Isomers by computed energy, kJ/mol (gas phase, no zero-point energy; best shapes found; from a machine-learned potential, ±2 kJ/mol)

OC1CC(=S)C=CO1  0
C#CC(S)CC(=O)O  53
S[C@@]12C=CO[C@@H](C1)O2  111
O=CCC(S)=C=CO  140
C#CC(=S)CC(O)O  143
OC1CC(S)=C=CO1  197